Loss of fluoromethane, calculated barrier and reaction energy (gas phase, electronic energies; products apart; closed-shell steps only; ±2 kJ/mol)

(barrier, reaction energy; kJ/mol)
CC(C)(C)C(C)(F)Cl>>CC(C)=C(C)Cl.CF  460  124
CNCC(F)(Cl)OC>>CF.CNCC(=O)Cl  323  26
O[C@H](CF)[SiH2][C@@H](O)Cl>>CF.O=C[SiH2]C(O)Cl  366  100
C/C(=C(/N)CON)C(C)CF>>C/C=C(/C)C(=N)CON.CF  305  92
C/C=N/C(F)(S)OC>>C/C=N/C(=O)S.CF  315  3